Isomers by computed energy, kcal/mol (gas phase, no zero-point energy; best shapes found; ±0.6 kcal/mol)

isomer,energy
CCC1(F)CCC[SiH2]N1,0
CCC[SiH2]/N=C(\F)CC,15
CCC[SiH2]/N=C(/F)CC,15
C/C=C(\F)CCC[SiH2]N,20

isomer,energy
C=C(Cl)/N=C/F,0
FC1CC(Cl)=N1,6
FC1(Cl)CC=N1,10

isomer,energy
CC(C)(C=C=O)CCN,0
CC(O)=C=C(C)CCN,15
CC1(CCN)C/C1=C\O,25
CC(C)(C#CO)CCN,30

isomer,energy
CC[C@@H]1P2[C@@H](CBr)[C@@]12[C@H](C)N,0
CC[C@@H]1P[C@]1(/C=C\Br)[C@H](C)N,7
CC/C(P)=C(/C=C\Br)C(C)N,12

isomer,energy
C=C1C=NCN1CC=N,0
C=C1C2N=CCN1CN2,6
C=C1C2CN1CNC=N2,15

isomer,energy
CCC1=COC(=O)O[SiH2]C1,0
CC/C(C=O)=C/[SiH2]OC=O,8
CCC1=C[O+](C=O)[SiH]([O-])C1,17
CCC1=COC(O)=[O+][SiH-]C1,52

isomer,energy
N=CC(=O)Br,0
[NH2+]=C=C([O-])Br,28
N=C=C(O)Br,33
OC1(Br)C=N1,37
OC#CNBr,69

isomer,energy
NC/C=C(/CO)ON,0
NCCC1(ON)CO1,6
NO[C@@H](CO)[C@H]1CN1,10

isomer,energy
CC(C)CSC=O,0
CC1COCSC1,8
CSCC(C)C=O,10
CC(C)COC=S,11
C=C(C)CSCO,18
COCC(C)C=S,28

isomer,energy
C=CSC(C)(C)N=C=O,0
C=CSC(C)(C)OC#N,23
CC1(C)O/C1=N/CC=S,40